Loss of hydrogen fluoride: 10 computed examples (electronic energies, gas phase; products apart; closed-shell steps only; machine-learned potential, ±0.03 eV)

reaction energy in eV
CC(C)=C(F)/N=C\N | CC(C)=C=NC=N.F | 1.25
NP1/C(=C(/F)S)CC1O | F.NP1C(=C=S)CC1O | 0.35
CCC(C)(F)CNCS | C=C(CC)CNCS.F | 0.74
CC(N)(F)C=N | CC(N)=C=N.F | 1.35
C=C(S)C(F)(C=O)CO | C=C(S)/C(C=O)=C/O.F | -0.16
CC[C@H](NC)[C@@H](F)CO | CCC(/C=C\O)NC.F | 0.32
C#CC(F)C[SiH2]N | C#C/C=C\[SiH2]N.F | 0.42
C[C@]1(N)COC[C@]1(C)F | C=C1COCC1(C)N.F | 0.78
CN=C=C1NC1F | CN=C=C1C=N1.F | 1.00
C/N=C1\CC(F)C1=C=O | C/N=C1\C=CC1=C=O.F | 0.98